Calculated relative energies of isomers, kcal/mol (electronic energies, gas phase; best shapes found)

C=CC1=CC(=O)C1  0.0
C=CC(=C)C=C=O  1.5 ± 0.3
O=C=CC1=CCC1  8.8 ± 0.3
C=C1[C@H]2C(=O)C[C@@H]12  20.1 ± 0.3

CC[C@H]1C[C@@H](SC)[C@@H](C)[C@@H]1Br  0.0
CC/C=C(\Br)[C@H](C)[C@@H](C)SC  16.0 ± 0.8
CS[C@H](C)[C@@H](C)C1(Br)CCC1  20.5 ± 0.8

CCO/C=C1\CN=C1Cl  0.0
C=NC(Cl)=C=COCC  13.7 ± 0.6
C#C/C(Cl)=N\COCC  15.4 ± 0.6
CCOC#C/C(Cl)=N\C  17.5 ± 0.6
[CH]/N=C(Cl)/C=C/OCC  26.5 ± 0.6

C=C(C)/N=C(\C=S)CC  0.0
CCC(=C=S)N=C(C)C  1.4 ± 0.6
CC(C)=NC1(C=S)CC1  6.6 ± 0.6
C=C(C)NC(=C=S)CC  9.6 ± 0.6
C=C(C)N1C(=S)C1CC  13.1 ± 0.6

OC(O)C(P)Br  0.0
O[C@@H](Br)[C@H](O)P  3.6 ± 0.4
OC(O)C=[PH2]Br  13.2 ± 0.4

C=C/C=C(/F)C(=O)CC  0.0
CCC1OC=CC=C1F  1.1 ± 0.6
C/C=C1/OCCC=C1F  3.1 ± 0.6
CCC1=C(F)C=CCO1  3.5 ± 0.6
CC[C@]12O[C@H]1CC=C2F  11.1 ± 0.6
FC1=CCCOC12CC2  12.2 ± 0.6

C/C=C(/CCCl)C(C)=O  0.0
CC1=C(CCCl)CCO1  0.6 ± 0.6
CC[C@]1(C(C)=O)C[C@@H]1Cl  5.8 ± 0.6
C=C/C(CCCl)=C(/C)O  8.4 ± 0.6

C[C@H](S)[C@@H](O)CC=N  0.0
C[C@H](S)[C@@H](O)/C=C\N  4.1 ± 0.6
C[C@H](S)[C@@H]1C[C@@H](N)O1  8.3 ± 0.6

COC(=N)/C=N/C(C)C  0.0
CO/C(N)=C/N1CC1C  29.8 ± 0.6
COC1=NC1NC(C)C  33.5 ± 0.6

C[C@H]1CO[C@@H](C)C(=O)[C@@H]1CF  0.0
CC1=C(O)[C@H](CF)[C@@H](C)CO1  5.2 ± 0.8
C/C=C(\O)[C@H](CF)[C@@H](C)C=O  10.2 ± 0.8
C=CC(=O)[C@H](CF)[C@@H](C)CO  13.3 ± 0.8